[1,3] hydrogen shift: 6 computed examples (gas phase, electronic energies; closed-shell steps only; ±0.6 kcal/mol)

(barrier, reaction energy; kcal/mol)
- COCC(C)/C=N/F → COC/C(C)=C\NF: 67.7, +11.9
- C=C1CSC(=O)CC1F → C=C1CSC(O)=CC1F: 69.0, +13.9
- C=C1NCC(C)(C)NO1 → CC1=NCC(C)(C)NO1: 52.1, -14.9
- CC(=N)CC=S → CC(=N)/C=C/S: 56.1, -2.9
- C[BH2-]/[O+]=C/CS(C)=O → C[BH2-]O/C=C/[S+](C)O: 38.2, +6.1
- C=C=C(N)/C=C(\O)CC=C → C=CC/C(O)=C/C(=N)C=C: 53.6, -23.6